[1,3] hydrogen shift, calculated (electronic energies, gas phase; closed-shell steps only)

barrier, reaction energy in eV
- C=C1C=NCC1(C)N → C=C1[CH-]N=CC1(C)[NH3+]: 2.72 ± 0.03, 2.32 ± 0.02
- O=C(O)CC(=O)OC1CCC1 → O=C(O)/C=C(\O)OC1CCC1: 2.81 ± 0.02, 0.36 ± 0.02
- CC1(F)CC(=O)CC=C1S → CC1(F)CC(=O)CCC1=S: 2.64 ± 0.03, 0.02 ± 0.03
- C/N=C/C(Cl)C(=N)F → CN/C=C(/Cl)C(=N)F: 2.64 ± 0.02, -0.24 ± 0.02
- O=C(O)CC(=O)OCCO → O=C(C=C(O)O)OCCO: 3.11 ± 0.02, 0.47 ± 0.02
- C[C@H]1C[Si@@H](N=O)S1 → CC1C/[Si](=N\O)S1: 2.28 ± 0.09, 0.03 ± 0.09
- CCCOC(=N)S → CCCOC(N)=S: 1.35 ± 0.02, -0.57 ± 0.02
- CC#COC(=O)CC(=O)O → CC#COC(=O)C=C(O)O: 2.85 ± 0.02, 0.26 ± 0.02
- O=C(O)CC(=O)OCO → O=C(O)/C=C(\O)OCO: 2.94 ± 0.02, 0.49 ± 0.02
- C#CC(F)(F)C(N)=S → C#CC(F)(F)C(=N)S: 1.77 ± 0.02, 0.47 ± 0.02
- O=COC(=O)CC(=O)O → O=CO/C(O)=C/C(=O)O: 3.01 ± 0.02, 0.25 ± 0.02
- O=C(O)CC(=O)OC(F)F → O=C(O)/C=C(\O)OC(F)F: 2.96 ± 0.03, 0.34 ± 0.03
- NC(=S)C1(Cl)CC1 → N=C(S)C1(Cl)CC1: 1.72 ± 0.02, 0.61 ± 0.02
- COC(=O)OC(=O)CC(=O)O → COC(=O)O/C(O)=C\C(=O)O: 2.91 ± 0.02, 0.58 ± 0.02
- C#COC(=O)CC(=O)O → C#CO/C(O)=C/C(=O)O: 3.00 ± 0.02, 0.32 ± 0.02